[R]c1ccco1 with vinyl alcohol (addition): computed barriers for 14 substituents R (gas phase, no zero-point energy; relative to separate molecules; lowest routes found)

R = 4-methoxyphenyl: C=CO.COc1ccc(-c2ccco2)cc1 → COc1ccc(C2=CCC(CC=O)O2)cc1

| R | barrier (kcal/mol) | reaction energy (kcal/mol) |
|---|---|---|
| isopropenyl | 36.8 ± 0.4 | -16.1 ± 0.4 |
| 4-methoxyphenyl | 34.1 ± 0.6 | -15.7 ± 0.6 |
| methyl | 34.6 ± 0.4 | -16.6 ± 0.4 |
| methoxymethyl | 35.0 ± 0.4 | -15.9 ± 0.4 |
| methoxycarbonyl | 35.9 ± 0.5 | -14.2 ± 0.5 |
| cyclopropyl | 35.1 ± 0.4 | -15.7 ± 0.4 |
| ethyl | 34.6 ± 0.4 | -15.8 ± 0.4 |
| hydroxy | 34.8 ± 0.4 | -18.4 ± 0.4 |
| allyl | 34.1 ± 0.5 | -15.9 ± 0.4 |
| silyl | 34.1 ± 0.6 | -14.8 ± 0.6 |
| fluoro | 33.9 ± 0.6 | -19.5 ± 0.6 |
| carboxy | 33.9 ± 0.5 | -13.2 ± 0.4 |
| carbamoyl | 35.8 ± 0.8 | -14.0 ± 0.8 |
| 2-thienyl | 35.3 ± 0.9 | -15.7 ± 0.9 |